Lowest calculated barriers found (gas phase, no zero-point energy; reactants and products apart; from a machine-learned potential)

{
 "reactant": "CCC(=O)OC(O)O[SiH3]",
 "reactions_kcal_mol": [
  {
   "product": "CCC(=O)O.O=CO[SiH3]",
   "reaction_energy": 0.1,
   "barrier": 13.6,
   "error": 0.6
  },
  {
   "product": "CCC(=O)O[SiH3].O=CO",
   "reaction_energy": -0.3,
   "barrier": 19.8,
   "error": 0.6,
   "type": "loss of formic acid"
  },
  {
   "product": "CC[C@H]1O[SiH2]O[C@H](O)O1",
   "reaction_energy": -23.1,
   "barrier": 41.7,
   "error": 0.7
  }
 ]
}


{
 "reactant": "NC#CCCC(P)SN",
 "reactions_kcal_mol": [
  {
   "product": "N[C][C@H]1CC[C@@H](SN)P1",
   "reaction_energy": -5.4,
   "barrier": 35.0,
   "error": 0.6
  },
  {
   "product": "N[C][C@H]1CC[C@H](SN)P1",
   "reaction_energy": -5.6,
   "barrier": 36.0,
   "error": 0.6
  },
  {
   "product": "NC#CCCC=P.NS",
   "reaction_energy": 26.1,
   "barrier": 48.8,
   "error": 0.7
  },
  {
   "product": "N/C=C1/CCC(SN)P1",
   "reaction_energy": -39.1,
   "barrier": 49.4,
   "error": 2.1
  },
  {
   "product": "C=C(P)SN.C=C=CN",
   "reaction_energy": 20.8,
   "barrier": 57.5,
   "error": 0.6
  },
  {
   "product": "N=C=CCCC(P)SN",
   "reaction_energy": -10.5,
   "barrier": 75.4,
   "error": 0.7
  },
  {
   "product": "N=CC1=[PH2]C(SN)CC1",
   "reaction_energy": -5.8,
   "barrier": 75.6,
   "error": 0.6
  }
 ]
}


{
 "reactant": "C=C(C)C(=C)ON=S",
 "reactions_kcal_mol": [
  {
   "product": "C=C(C)C(=O)CN=S",
   "reaction_energy": -29.6,
   "barrier": 19.1,
   "error": 2.1,
   "type": "[1,3] shift of a group"
  },
  {
   "product": "C=C1CSNOC1=C",
   "reaction_energy": -9.7,
   "barrier": 33.5,
   "error": 0.6
  },
  {
   "product": "CC1=C(ON=S)CC1",
   "reaction_energy": 6.7,
   "barrier": 43.0,
   "error": 0.6,
   "type": "ring closure (ring of 4)"
  }
 ]
}


{
 "reactant": "CC1CC1=N.CC1N=NCN1",
 "reactions_kcal_mol": [
  {
   "product": "C[C@H]1N=NCN1[C@]1(N)C[C@@H]1C",
   "reaction_energy": -29.8,
   "barrier": 35.6,
   "error": 0.8,
   "type": "addition"
  },
  {
   "product": "C[C@H]1C[C@]1(N)N1N=CN[C@H]1C",
   "reaction_energy": -33.5,
   "barrier": 40.5,
   "error": 0.8,
   "type": "addition"
  }
 ]
}